Easiest reactions found, calculated (gas phase, no zero-point energy; products apart; closed-shell steps only)

reaction, barrier, reaction energy (kcal/mol)
C#CC#C[C@]1(Cl)C[C@H]1CN>>C#CC=C=C(Cl)C/C=C\N  55 ± 1  -9 ± 1
C#CC#C[C@]1(Cl)C[C@H]1CN>>C#CC=C=C(Cl)C/C=C/N  57 ± 1  -8 ± 1
C#CC#C[C@]1(Cl)C[C@H]1CN>>C#CC#CC(C)(Cl)/C=C/N  74 ± 2  -13 ± 1
C#CC#C[C@]1(Cl)C[C@H]1CN>>NCC1CC=C=C=C=C1Cl  80 ± 2  +35 ± 1
C#CC#C[C@]1(Cl)C[C@H]1CN>>C#C/C=C1/[C@@]2(CN)C[C@@]12Cl  89 ± 2  +13 ± 1
C#CC#C[C@]1(Cl)C[C@H]1CN>>C#CC#CC1(Cl)CC1.C=N  104 ± 1  +24 ± 1
C=NC(C)(C)/C(=N\[SiH3])C(N)F>>C=NC(C)(C)/C(C=N)=N\[SiH3].F  41 ± 1  +15 ± 1
C=NC(C)(C)/C(=N\[SiH3])C(N)F>>CN1[SiH2]N=C(C(N)F)C1(C)C  44 ± 1  -37 ± 1
C=NC(C)(C)/C(=N\[SiH3])C(N)F>>C=NC(C)(C)/C(N[SiH3])=C(/N)F  70 ± 1  +4 ± 1
C[SiH](F)C(N)=C=N>>C[SiH](F)NC#CN  36 ± 1  -3 ± 1
C[SiH](F)C(N)=C=N>>C.N#C/C(N)=[SiH]/F  64 ± 1  +30 ± 1
C[SiH](F)C(N)=C=N>>C[SiH](F)C(=N)C#N.[H][H]  80 ± 1  +13 ± 1
C[C@H]1[C@@H](C=N)[C@]1(O)C(F)(F)Cl>>CC(/C=C\N)C(=O)C(F)(F)Cl  12 ± 1  -11 ± 1
C[C@H]1[C@@H](C=N)[C@]1(O)C(F)(F)Cl>>C=CC(O)(/C=C\N)C(F)(F)Cl  34 ± 1  -1 ± 1
C[C@H]1[C@@H](C=N)[C@]1(O)C(F)(F)Cl>>C[C@H]1/C(=C/N)[C@]1(O)C(F)(F)Cl  71 ± 1  +14 ± 1
C[C@H]1[C@@H](C=N)[C@]1(O)C(F)(F)Cl>>CC(CC=N)C(=O)C(F)(F)Cl  79 ± 1  -11 ± 1
C[C@H]1C[C@](F)(CCl)N[C@@]1(C)O>>CC(=O)[C@@H](C)C[C@](N)(F)CCl  45 ± 1  +4 ± 1
C[C@H]1C[C@](F)(CCl)N[C@@]1(C)O>>C[C@H]1C/C(=C\Cl)N[C@@]1(C)O.F  47 ± 1  +18 ± 1
C[C@H]1C[C@](F)(CCl)N[C@@]1(C)O>>CC1=N[C@@](F)(CCl)C[C@@H]1C.O  55 ± 1  +11 ± 1
C[C@H]1C[C@](F)(CCl)N[C@@]1(C)O>>C=C1N[C@@](F)(CCl)C[C@@H]1C.O  60 ± 1  +16 ± 1
C[C@H]1C[C@](F)(CCl)N[C@@]1(C)O>>C.C[C@H]1C[C@](F)(CCl)NC1=O  83 ± 1  -3 ± 1
O=C1O[C@H]2C[C@]1(F)N2>>C=COC(=O)C(=N)F  48 ± 1  -7 ± 1
O=C1O[C@H]2C[C@]1(F)N2>>C=C(F)C(=O)OC=N  52 ± 2  -7 ± 1
O=C1O[C@H]2C[C@]1(F)N2>>O=C(O)C1(F)C=CN1  73 ± 1  +3 ± 1
O=C1O[C@H]2C[C@]1(F)N2>>O[C@@]12O[C@H]3C[C@]1(F)N32  93 ± 1  +44 ± 1
O=C1O[C@H]2C[C@]1(F)N2>>O=C1N=C(F)CCO1  97 ± 2  -26 ± 1
COC(=C=C=N)C(C)=O>>C=O.CC(=O)C#CC=N  56 ± 1  +16 ± 1
COC(=C=C=N)C(C)=O>>CO/C(=C/C#N)C(C)=O  75 ± 1  -30 ± 1
COC(=C=C=N)C(C)=O>>CC(=O)C(=O)C(C)=C=N  76 ± 2  -33 ± 1
COC(=C=C=N)C(C)=O>>COC1C(=O)CC1=C=N  86 ± 2  +5 ± 1
N[C@H]1OC[C@@H]1CF>>C=O.N/C=C/CF  44 ± 1  +14 ± 1
N[C@H]1OC[C@@H]1CF>>C=O.N/C=C\CF  45 ± 1  +14 ± 1
N[C@H]1OC[C@@H]1CF>>C=CCF.NC=O  49 ± 1  -5 ± 1
N[C@H]1OC[C@@H]1CF>>N=CC(CO)CF  58 ± 1  -8 ± 1